Computed reactions, easiest found (gas phase, no zero-point energy; products apart, ions in contact)

O=P(O)(O)[C@H]1CCC[C@@H]1CO
- OP1(O)(O)OCC2CCCC21: barrier 1.22 ± 0.03 eV; ΔE = 0.47 ± 0.03 eV
- C=O.O=P(O)(O)C1CCCC1: barrier 4.22 ± 0.03 eV; ΔE = 1.07 ± 0.03 eV
- O=P(O)(O)OCC1CCCC1: barrier 4.36 ± 0.03 eV; ΔE = -0.47 ± 0.03 eV

---

OCC[CH+]c1ccc(Cl)cc1
- O[C@H]1C[C@H]1C1=C[CH+]C(Cl)=CC1: barrier 1.72 ± 0.03 eV; ΔE = 0.89 ± 0.03 eV
- ClC1=C[CH+]C2=CCCOC2C1: barrier 2.23 ± 0.04 eV; ΔE = 0.48 ± 0.03 eV
- O[C@H]1C[C@@H]1C1=C[CH+]C(Cl)=CC1: barrier 3.61 ± 0.09 eV; ΔE = 0.98 ± 0.03 eV
- ClC1=CC2OCC=CC2=C[CH+]1.[H][H]: barrier 3.61 ± 0.03 eV; ΔE = 2.21 ± 0.03 eV
- CC/[O+]=C/c1ccc(Cl)cc1: barrier 3.80 ± 0.03 eV; ΔE = -0.45 ± 0.03 eV